Calculated relative energies of isomers, kcal/mol (gas phase, no zero-point energy; best shapes found; from a machine-learned potential)

N#C/N=C1\NO1 < N#C/N=[NH+]\[C-]=O < O=C1N=C=NN1
0.0, 3.5 ± 0.4, 11.5 ± 0.4

C=C1[SiH2]C(C)C(C)=C1CC < C=C1C(CC)=C(C)C1(C)[SiH3] < C=C=C(CC)/C(C)=C(/C)[SiH3] < C#C/C(CC)=C(\C)C(C)[SiH3] < C=C/C(CC)=C(/C)C(C)=[SiH2] < C=C([SiH3])C1(C)C(C)=C1CC
0.0, 26.8 ± 0.8, 37.5 ± 0.7, 37.6 ± 0.7, 44.1 ± 0.7, 49.5 ± 0.7

C=CC(=C)C(=O)C(C)OC < C=C[C@]1(C)C[C@H](OC)C1=O < COC(C)C(=O)C1=CCC1
0.0, 3.7 ± 0.4, 5.0 ± 0.4

CSC1=C(O)C(C)=CC1 < COC1=C(S)CC=C1C < COC1=C(C)C=CC1S < C[SH+]C1=C([O-])C(C)=CC1 < C=[O+][C-]1C(C)=CCC1S
0.0, 14.7 ± 0.6, 19.1 ± 0.6, 32.8 ± 0.6, 58.1 ± 2.1

C=N[C@@]1(C)/C(=C/C)OC[C@@H]1N < C=N[C@@]1(C)C=CN[C@H]1COC < C#C[C@](C)(N=C)[C@@H](N)COC < C=N[C@@]1([C@@H](N)COC)CC1=C
0.0, 10.7 ± 0.8, 41.1 ± 0.8, 44.0 ± 0.8

O=C1NCC1/C=N/O < NCC(=C=O)/C=N/O < NCC1=CN(O)C1=O
0.0, 12.6 ± 0.6, 26.3 ± 0.6

C=C1[BH2-][O+]=C(F)C(N)=C(Cl)C1 < N=C1C[C@@]2([BH2-][O+]=C1F)C[C@@H]2Cl < B=C1C[C@@H](Cl)[C@](N)(C(=O)F)C1 < B[C@]1(C)C[C@@]1(Cl)C(=N)C(=O)F < B[C@]12C[C@@]1(Cl)[C@](N)(C(=O)F)C2
0.0, 7.3 ± 0.8, 10.9 ± 0.8, 11.6 ± 0.8, 13.1 ± 0.8

CB1C=CC(C)C1 < C[C@H]1BC=C[C@@H]1C < B/C=C\C(C)=C\C
0.0, 12.7 ± 0.5, 37.1 ± 0.5

CC/C=C1/CCCCCO1 < C=C/C(=C/CC)OCCC < CCCOC1=CCC1CC
0.0, 15.5 ± 0.4, 20.5 ± 0.4

CC(C)C/C=C1/C=NN1C < C/N=N\C=C=CCC(C)C < C=[NH+][N-]C=C=CCC(C)C
0.0, 13.3 ± 0.7, 22.4 ± 0.7